Easiest calculated reactions found for CS(=O)(=O)CC#N, by partner (gas phase, electronic energies; relative to separate molecules; closed-shell steps only; from a machine-learned potential, ±0.7 kcal/mol)

formaldehyde oxide: CS(=O)(=O)CC1=NCOO1, barrier -5.3 kcal/mol, ΔE -57.7 kcal/mol
ozone: CS(=O)(=O)CC1=NOOO1, barrier 19.2 kcal/mol, ΔE -19.4 kcal/mol
diazomethane: CS(=O)(=O)CC1=NCN=N1, barrier 19.4 kcal/mol, ΔE -28.4 kcal/mol
phosphaethene: CPN=C=CS(C)(=O)=O, barrier 25.0 kcal/mol, ΔE -15.0 kcal/mol
isoprene: C=CC(=C)CC(=N)CS(C)(=O)=O, barrier 33.4 kcal/mol, ΔE -14.3 kcal/mol
hydrogen chloride: CS(=O)(=O)CC(=N)Cl, barrier 40.0 kcal/mol, ΔE -6.1 kcal/mol
silane: C[SH](=O)(CC#N)O[SiH3], barrier 43.5 kcal/mol, ΔE 18.0 kcal/mol
phosphine: CS(=O)(=O)CC(=N)P, barrier 54.4 kcal/mol, ΔE -10.1 kcal/mol
1-methoxybutadiene: C=CC(COC)OS(C)(=O)=CC#N, barrier 55.1 kcal/mol, ΔE 26.5 kcal/mol